Easiest reactions found, calculated (gas phase, no zero-point energy; products apart; ±3 kJ/mol)

**C[BH2-]C(C)(C#[O+])B(O)O**

| product | barrier (kJ/mol) | reaction energy (kJ/mol) |
|---|---|---|
| CBC(C)(C=O)B(O)O | 62 | -63 |
| BC(C)(B(O)O)C(C)=O | 112 | -24 |
| BC(C)=C=O.CB(O)O | 114 | 14 |
| BC(C)=C=O.C.O=BO | 178 | 107 |
| BCC(C)(C=O)B(O)O | 203 | -11 |